Hydrogen shift, carried by another molecule: 9 computed examples (electronic energies, gas phase; reactants and products apart; closed-shell steps only; machine-learned potential, ±0.6 kcal/mol)

(reaction energy; kcal/mol)
- C#[N+][O-].CS(=O)(=O)CO → CS(=O)(=O)CO.[C-]#[N+]O: 15
- FC1ONC1=S.N=C=CC(S)Br → FC1ON=C1S.N=C=CC(S)Br: 1
- C#[N+][O-].C=C(C)CO → C=C(C)CO.[C-]#[N+]O: 15
- C#[N+][O-].CC(=O)CCO → CC(=O)CCO.[C-]#[N+]O: 15
- CS(=O)(=O)CO.NO → CS(=O)(=O)CO.[NH3+][O-]: 25
- C[C@@H]1C[C@@H]1ON.S/C=C1/NP1 → C[C@@H]1C[C@@H]1ON.SCC1=NP1: -9
- C#[N+][O-].OCC1CC1 → OCC1CC1.[C-]#[N+]O: 15
- C=CO.OCc1ccncc1 → CC=O.OCc1ccncc1: -9
- C#[N+][O-].OC[SiH3] → OC[SiH3].[C-]#[N+]O: 15